Easiest reactions found, calculated (gas phase, electronic energies; reactants and products apart; from a machine-learned potential, ±0.5 kcal/mol)

CBC.CC(Cl)Cl
- CB(C)CC(Cl)Cl.[H][H]: Ea = 32.9 kcal/mol, energy change 2.5 kcal/mol
- CB(C)C(C)(Cl)Cl.[H][H]: Ea = 33.4 kcal/mol, energy change 0.4 kcal/mol
- C.CBCC(Cl)Cl: Ea = 38.4 kcal/mol, energy change -1.6 kcal/mol
- C.CBC(C)(Cl)Cl: Ea = 39.6 kcal/mol, energy change -3.2 kcal/mol